Computed reactions and their energies (gas phase, no zero-point energy; reactants and products apart; closed-shell steps only; machine-learned potential)

From CC(NN)C(C)(C)N
- C=CC(C)(C)N.NN: reaction energy 0.94 ± 0.02 eV
- C/C=N\N.CC(C)N: reaction energy 0.53 ± 0.02 eV
- C.CC(C)(N)/C=N/N: reaction energy 0.33 ± 0.02 eV  (loss of methane)

From BN1OCCC(ON)S1
- NOC1CCO[BH2-]N=[S+]1: reaction energy -0.20 ± 0.03 eV  ([1,2] shift of a group)
- NOC1CCOBNS1: reaction energy -3.32 ± 0.03 eV
- BN(OCCC=O)SN: reaction energy -1.16 ± 0.03 eV

From C=C=C(C)N=C.CN1CC1=C=N
- C=N[C@@H](C)C(=C)[C@@]1(C#N)CN1C: reaction energy -3.29 ± 0.04 eV  (addition)

From O=C=C=C1SCCC1=O
- O=C=C=C1SCC=C1O: reaction energy -0.03 ± 0.03 eV  ([1,3] hydrogen shift)
- O=CC#CC(=O)CC=S: reaction energy 1.40 ± 0.03 eV
- [O-]C1=CC[S+]=C1C#CO: reaction energy 2.05 ± 0.09 eV  ([1,6] hydrogen shift)

From CC1=C=C(N)CNN1
- CC1=CC(=N)CNN1: reaction energy -1.69 ± 0.03 eV  ([1,3] hydrogen shift)
- C=N.CC(=N)C#CN: reaction energy -0.04 ± 0.03 eV  (retro-[4+2] cycloaddition)
- C=C(N)C#CC.N=N: reaction energy 0.71 ± 0.03 eV  (retro-[4+2] cycloaddition)

From CSCC(C)=N.Cn1onc(SN)c1=S
- CS/C=C(\C)NC1(S)C(SN)=NON1C: reaction energy 0.53 ± 0.05 eV  (addition)

From CN[C@@H]1NO[C@H]1C
- CC=O.CNC=N: reaction energy -1.76 ± 0.02 eV  (retro-[2+2] cycloaddition)
- C=CC(NC)NO: reaction energy -0.10 ± 0.02 eV

From C/N=C\N(C)O.N#CO/C=C/N
- C=N[C@@H]([C@@H](N)COC#N)N(C)O: reaction energy -0.95 ± 0.04 eV  (addition)